Computed reactant, transition state and product (electronic energies, gas phase; machine-learned potential, ±0.09 eV)

CC1=CC(N=S)NS1 → Cc1c/c(=[NH+]/[S-])[nH]s1 ([1,2] hydrogen shift)

14
reactant, positions in Å
C -1.603 1.669 0.526
C -0.677 0.629 -0.006
C -0.187 -0.447 0.614
C 0.653 -1.325 -0.289
N 1.760 -1.874 0.491
S 3.233 -1.448 0.172
N 1.021 -0.547 -1.470
S -0.160 0.687 -1.690
H -1.127 2.648 0.516
H -2.501 1.732 -0.088
H -1.899 1.430 1.546
H -0.393 -0.720 1.637
H 0.080 -2.210 -0.593
H 1.913 -0.096 -1.275

14
transition state, 1.06 eV above the reactant
C -1.921 1.534 0.390
C -0.752 0.693 -0.000
C -0.215 -0.347 0.664
C 0.908 -0.941 -0.044
N 1.904 -1.705 0.559
S 3.320 -1.856 -0.277
N 1.127 -0.296 -1.239
S 0.067 1.004 -1.502
H -1.639 2.582 0.467
H -2.718 1.452 -0.348
H -2.305 1.206 1.352
H -0.556 -0.715 1.619
H 0.780 -2.224 -0.034
H 2.111 -0.261 -1.516

14
product, -1.48 eV relative to the reactant
C -2.009 1.519 0.318
C -0.766 0.768 -0.023
C -0.258 -0.330 0.588
C 0.951 -0.785 -0.033
N 1.706 -1.817 0.251
S 3.124 -2.183 -0.662
N 1.293 0.015 -1.066
S 0.215 1.275 -1.352
H -1.803 2.579 0.457
H -2.751 1.419 -0.474
H -2.432 1.126 1.239
H -0.709 -0.812 1.440
H 1.435 -2.405 1.020
H 2.117 -0.243 -1.612

Changing bonds at start, saddle and product (Å; atoms numbered as listed): C4-H13 1.10, 1.29, 1.99; N5-H13 2.03, 1.37, 1.01